[1,5] shift of a group: 6 computed examples (gas phase, no zero-point energy; closed-shell steps only; machine-learned potential)

(reaction energy; kcal/mol)
CCOC(O)=C=C(C)N=S → CCOC#C/C(C)=N\SO: -4.5 ± 2.1
C=C=C/N=C(/C[SiH3])C(C)CC → C=C(/C=N\C(=C/C)C[SiH3])CC: -14.5 ± 0.8
NC(=C=O)N1CSC1 → NC1=[N+](C[S-])CC1=O: -12.0 ± 0.6
CN[C@H](C)O[C@@]1(Cl)CO1 → CC1OC([O-])(Cl)C[NH+]1C: -7.7 ± 0.7
C=COCC(N)CN → C=C[NH2+]CC(N)C[O-]: +49.8 ± 0.6
C=C=C/N=C(/C[SiH3])C(C)CC → C=C(/C=N\C(=C\C)C[SiH3])CC: -13.0 ± 0.8